[R]c1ccc[nH]1 with phosphine (addition): computed barriers against R (electronic energies, gas phase; relative to separate molecules; lowest routes found; ±0.6 kcal/mol)

R = dimethylamino: CN(C)c1ccc[nH]1.P → CN(C)[C@H]1C=C[C@H](P)N1

| R | barrier (kcal/mol) | reaction energy (kcal/mol) |
|---|---|---|
| hydroxymethyl | 44.1 | 2.9 |
| dimethylamino | 44.2 | 2.4 |
| cyanomethyl | 45.2 | 3.7 |
| dimethylphosphino | 45.8 | 8.3 |
| cyclopropyl | 45.9 | 5.5 |
| aminomethyl | 46.1 | 6.7 |
| nitro | 49.1 | 0.7 |
| formyl | 53.1 | 12.3 |